Loss of acetaldehyde, calculated (gas phase, no zero-point energy; closed-shell steps only; ±0.6 kcal/mol)

barrier in kcal/mol
CCOCN=C=C(C)N>>C=N/C=C(/C)N.CC=O  38
C/C(=C\Cl)CC(C)O>>C=C(C)CCl.CC=O  46
C=C(C)COC(C)O>>C=C(C)CO.CC=O  47
CCOC1C=COC1(C)C>>CC1(C)C=CCO1.CC=O  51
CCOC12NNC=C1NCO2>>C1NC2=C(NNC2)O1.CC=O  55
C=CC(CC(C)=O)OC(C)=N>>C=CC(=C)OC(C)=N.CC=O  86